Calculated reactions, lowest barriers found (gas phase, no zero-point energy; reactants and products apart; ±0.03 eV)

**CSC(=O)CP(C)C.S**
* CSC(O)(S)CP(C)C, activation energy 1.70 eV   ΔE = 0.14 eV
* CP(C)CC(=O)S.CS, activation energy 1.75 eV   ΔE = 0.27 eV
**CSC(=O)CC(F)(F)F.S**
* CS.O=C(S)CC(F)(F)F, activation energy 1.86 eV   ΔE = 0.26 eV
* CSC(O)(S)CC(F)(F)F, activation energy 1.89 eV   ΔE = 0.06 eV
* CC(F)(F)F.CSC(=O)S, activation energy 3.37 eV   ΔE = -0.22 eV
**CSC(=O)CC1CO1.S**
* CS[C@](O)(S)C[C@@H]1CO1, activation energy 1.67 eV   ΔE = -0.01 eV
* CSC(=O)CCOCS, activation energy 3.22 eV   ΔE = -1.03 eV
**CSC(=O)CO.S**
* CS.O=C(S)CO, activation energy 1.72 eV   ΔE = 0.23 eV
* CSC(O)(S)CO, activation energy 1.80 eV   ΔE = 0.05 eV
**CSC(=O)Cc1ccco1.S**
* CSC(O)(S)Cc1ccco1, activation energy 1.69 eV   ΔE = 0.06 eV
* CS.O=C(S)Cc1ccco1, activation energy 1.73 eV   ΔE = 0.22 eV
* CSC(=O)C[C@H]1OC=C[C@@H]1S, activation energy 1.97 eV   ΔE = -0.13 eV
* CSC(=O)CC1(S)CC=CO1, activation energy 2.25 eV   ΔE = -0.09 eV
* CSC(=O)CC1=CCC(S)O1, activation energy 2.27 eV   ΔE = -0.13 eV
**CSC(=O)C[Si](C)(C)C.S**
* CSC(O)(S)C[Si](C)(C)C, activation energy 1.67 eV   ΔE = 0.24 eV
* CS.C[Si](C)(C)CC(=O)S, activation energy 1.89 eV   ΔE = 0.22 eV
* CSC(C)=O.C[Si](C)(C)S, activation energy 2.55 eV   ΔE = -0.59 eV
* CSC(=O)S.C[Si](C)(C)C, activation energy 3.20 eV   ΔE = 0.13 eV